Calculated reactions, lowest barriers found (gas phase, electronic energies; products apart; ±3 kJ/mol)

Reactant: NC1=NC(=O)C(F)(Br)C1
Product: N=C1CC(F)(Br)C(=O)N1
Barrier: 203 kJ/mol
Reaction energy: -8 kJ/mol

Reactant: NC1=NC(=O)C(F)(Br)C1
Product: F.NC1=NC(=O)C(Br)=C1
Barrier: 268 kJ/mol
Reaction energy: 58 kJ/mol

Reactant: NC1=NC(=O)C(F)(Br)C1
Product: NC1=CC(F)(Br)C(=O)N1
Barrier: 358 kJ/mol
Reaction energy: 30 kJ/mol

Reactant: NC1=NC(=O)C(F)(Br)C1
Product: CC(F)(Br)C(=O)N=C=N
Barrier: 399 kJ/mol
Reaction energy: 87 kJ/mol

Reactant: NC1=NC(=O)C(F)(Br)C1
Product: NC1=CC(F)(Br)C(O)=N1
Barrier: 420 kJ/mol
Reaction energy: 74 kJ/mol